Loss of ethylene, calculated barrier and reaction energy (gas phase, no zero-point energy; products apart; closed-shell steps only; ±0.6 kcal/mol)

(barrier, reaction energy; kcal/mol)
CCN(C)/C(=C/O)C(C)=O → C/N=C(\CO)C(C)=O.C=C: 60.9, 27.1
CCC(C)C=S → C/C=C\S.C=C: 50.7, 27.2
CCC(C)(C)/N=C/S → C=C.CC(C)=NCS: 61.1, 28.6
CCC(N)C=C=CCO → C=C.N/C=C/C=C\CO: 54.9, 8.9
CCC(C=N)NCC(F)=S → C=C.N/C=C\NCC(F)=S: 60.0, 28.7
C=C1CCOC1(C)CC → C=C.CC1=C(C)OCC1: 58.5, 22.1